Easiest reactions found, calculated (gas phase, electronic energies; reactants and products apart; from a machine-learned potential, ±0.8 kcal/mol)

# C=CC(=C)NO.CC1(S)C=CN1
- C[C@@]1(S)N[C@@H]2CC(NO)=CC[C@@H]21: energy change -49.5 kcal/mol, activation energy 21.1 kcal/mol
- C[C@@]1(S)N[C@@H]2CC=C(NO)C[C@@H]21: energy change -48.4 kcal/mol, activation energy 22.4 kcal/mol
- C=CC(=C)NO[C@@H]1C[C@](C)(S)N1: energy change -28.9 kcal/mol, activation energy 29.9 kcal/mol
- C/C=C(\CSC1(C)C=CN1)NO: energy change -21.8 kcal/mol, activation energy 35.6 kcal/mol
- C=C(NO)[C@@H](C)[C@H]1C=N[C@@]1(C)S: energy change -31.2 kcal/mol, activation energy 37.6 kcal/mol
- C=C(NO)[C@@H](C)[C@H]1C=N[C@]1(C)S: energy change -31.3 kcal/mol, activation energy 39.4 kcal/mol
- C=C(CCSC1(C)C=CN1)NO: energy change -21.2 kcal/mol, activation energy 54.0 kcal/mol
# C=C1CC(C)(Cl)CN1N
- CC1=[N+]([NH-])CC(C)(Cl)C1: energy change 8.9 kcal/mol, activation energy 40.5 kcal/mol
- C=C1C=C(C)CN1N.Cl: energy change 14.3 kcal/mol, activation energy 53.4 kcal/mol
- C=C1CC(C)=CN1N.Cl: energy change 16.5 kcal/mol, activation energy 53.6 kcal/mol
- C=C1C[C@@H](C)[C@@H](Cl)N1N: energy change -3.6 kcal/mol, activation energy 62.3 kcal/mol
- C[C@]12C[C@](Cl)(CN1N)C2: energy change 15.7 kcal/mol, activation energy 71.1 kcal/mol